[1,5] hydrogen shift, calculated (gas phase, electronic energies; closed-shell steps only)

barrier, reaction energy in kcal/mol
- N=C=C1COC(=O)CC1=O → N#CC1=C(O)CC(=O)OC1: 26.7 ± 0.7, -15.7 ± 0.7
- CC(=C=O)C#CCS → CC(=C=C=CS)C=O: 73.5 ± 0.6, 0.0 ± 0.6
- C=C=NC#CCl → C#CN=C=CCl: 70.0 ± 0.4, -0.1 ± 0.4
- S=C1CSCC=N1 → SC1=NC=CSC1: 50.5 ± 0.5, -4.1 ± 0.5
- C#C/C(C)=C(/O)C(C)F → C=C=C(C)/C(O)=C(\C)F: 56.1 ± 0.7, 3.0 ± 0.6
- Fc1cc[nH]c1 → FC1=CC=NC1: 48.4 ± 0.4, 12.1 ± 0.4
- C=C/C=C(/C)C(=C)N → C=C(N)C(=C)/C=C/C: 83.4 ± 0.6, 0.3 ± 0.6
- COC(/C=C(\[SiH3])NN)=C(\C)O → CO/C(=C/C([SiH3])NN)C(C)=O: 26.2 ± 0.8, -3.2 ± 0.8
- BOC/C(N)=C(/C=C)NO → BOCC(=N)/C(=C\C)NO: 34.1 ± 0.7, 0.9 ± 0.7
- C=CC1=NCC(=O)OC1 → C/C=C1/COC(=O)C=N1: 75.0 ± 0.7, -1.6 ± 0.6
- NC1=NC(=S)CB1 → NC1=BCC(S)=N1: 81.5 ± 0.5, 56.4 ± 2.1
- FC1=NCCC1=S → FC1=C(S)CC=N1: 73.5 ± 0.5, 5.2 ± 0.5
- CN(S)C1=NCC=C1 → CN(S)c1ccc[nH]1: 44.1 ± 0.6, -5.6 ± 0.6